Loss of acetic acid, calculated (gas phase, electronic energies; products apart; closed-shell steps only; ±0.6 kcal/mol)

barrier, reaction energy in kcal/mol
- C=CCC1CN1OC(C)=O → C=CCC1=NC1.CC(=O)O: 45, -13
- COC(C=O)C(C)(O)O → CC(=O)O.CO/C=C/O: 33, 9
- CC(=O)OC1CN1S → CC(=O)O.SN1C=C1: 67, 52
- CP(CO)C(C)(O)O → CC(=O)O.CPCO: 66, -2
- C=CCC1CN1OC(C)=O → C=CCC1C=N1.CC(=O)O: 44, -9
- CON1CC1OC(C)=O → CC(=O)O.CON1C=C1: 67, 45
- CC(=O)ON1CC1 → C1=NC1.CC(=O)O: 44, -11
- CC(=O)OC1CN1N → CC(=O)O.NN1C=C1: 69, 53
- CC(=O)OC1CN1CC(=O)O → CC(=O)O.O=C(O)CN1C=C1: 70, 57